Computed reactions, easiest found (gas phase, no zero-point energy; products apart)

**C/C=C/OCC(C)N**
1. C=C(C)N.CCC=O; ΔE = 4 ± 2 kJ/mol, Ea = 220 ± 2 kJ/mol
2. C=CCO/C=C/C.N; ΔE = 76 ± 2 kJ/mol, Ea = 292 ± 2 kJ/mol  (loss of ammonia)
3. C/C=C/OC(N)CC; ΔE = -23 ± 2 kJ/mol, Ea = 348 ± 2 kJ/mol
4. CC[C@@H]1C[C@H](N)CO1; ΔE = -63 ± 2 kJ/mol, Ea = 418 ± 2 kJ/mol
5. C/C=C/CC(N)CO; ΔE = -29 ± 2 kJ/mol, Ea = 461 ± 2 kJ/mol


**CC(C)(S)Br**
1. Br.CC(C)=S; ΔE = 64 ± 2 kJ/mol, Ea = 158 ± 1 kJ/mol  (loss of hydrogen bromide)
2. Br.C=C(C)S; ΔE = 83 ± 2 kJ/mol, Ea = 163 ± 1 kJ/mol  (loss of hydrogen bromide)
3. C=C(C)Br.S; ΔE = 90 ± 1 kJ/mol, Ea = 298 ± 8 kJ/mol  (loss of hydrogen sulfide)
4. CC(Br)CS; ΔE = -1 ± 1 kJ/mol, Ea = 398 ± 9 kJ/mol